Calculated relative energies of isomers, eV (gas phase, electronic energies; best shapes found)

C=C1CO[C@@H](CBr)[C@@H]1N < C=C(CN)CC(Br)C=O < C=C(CN)CO/C=C/Br < C=C([CH-]/[O+]=C\CBr)CN
0.00, 0.08 ± 0.03, 0.92 ± 0.03, 2.28 ± 0.03

---

C[C@]1(Br)C[C@H](Br)C1=O < CC1=C[C@H](Br)[C@@]1(O)Br < C=C1C[C@H](Br)[C@@]1(O)Br < C=C(C)O/C(Br)=C/Br < C[C@@]12C[C@H](Br)[C@]1(Br)O2 < C[C@]12O[C@@]1(Br)[C@H]2CBr
0.00, 0.42 ± 0.02, 0.57 ± 0.02, 0.90 ± 0.02, 1.12 ± 0.02, 2.41 ± 0.02

---

CC1=C2CN=C2CCN1 < C=NC1=C=C(C)NCC1 < C[N-]C1=C=C(C)[NH+]=CC1
0.00, 1.08 ± 0.03, 2.18 ± 0.03

---

C[C@H](CC=O)[C@H](C)/N=C\Cl < C[C@H](CC=O)[C@H](C)/N=C/Cl < C/C(=N/CCl)C(C)CC=O < C=N[C@@H](C)[C@H](C)[C@@H](Cl)C=O < C[C@@H]1C=CON(CCl)[C@H]1C
0.00, 0.11 ± 0.03, 0.14 ± 0.03, 0.36 ± 0.03, 1.40 ± 0.03

---

C=C(O)CC(C=O)NC(C)=O < C=C(O)CO/C=C/NC(C)=O < C=C(O)COC/C=N/C(C)=O < C=C(O)[CH-]/[O+]=C\CNC(C)=O
0.00, 0.91 ± 0.03, 1.35 ± 0.03, 2.66 ± 0.04

---

C/C(=C\C=O)c1ccc(N)cc1 < Nc1ccc(C2C=COC2)cc1 < N=C1C=CC(C2C=COC2)=CC1 < Nc1ccc([C-]2C=C[OH+]C2)cc1
0.00, 0.27 ± 0.04, 1.41 ± 0.04, 3.37 ± 0.04

---

C=C(CN)COC1C=CC=C1 < C#CCC(C=O)CC(=C)CN < C#CC/C=C/OCC(=C)CN < C#C[C@@H]1C[C@H]1OCC(=C)CN
0.00, 0.39 ± 0.03, 1.15 ± 0.03, 1.47 ± 0.03

---

CC[Si@]1(C)NC[C@@H]1CN < C[Si@@H]1CNC[C@H](CN)C1 < CC[Si@@H]1CNCC[C@@H]1N < CC[Si@@H]1CNC[C@@H]1CN
0.00, 0.44 ± 0.03, 0.68 ± 0.03, 0.78 ± 0.03

---

C=N/N=C/Br < BrC1CN=N1 < BrC1C=[NH+][N-]1
0.00, 0.43 ± 0.02, 1.65 ± 0.02

---

OCCC1=COCCC1 < C=C(CCO)CCC=O < C=COCC1CCOC1 < C=COCC(=C)CCO
0.00, 0.31 ± 0.02, 0.71 ± 0.02, 0.95 ± 0.02